Lowest calculated barriers found (gas phase, no zero-point energy; relative to separate molecules; machine-learned potential, ±9 kJ/mol)

{"reactant": "C[C@@]12CC[C@@H]1C2.SC1=CC=C=N1", "reactions_kj_mol": [{"product": "C[C@@]12C[C@H]([C@H]3C=CC(S)=N3)[C@@H]1C2", "barrier": 0, "reaction_energy": -373, "type": "addition"}]}